Calculated reactions, lowest barriers found (electronic energies, gas phase; products apart; machine-learned potential)

{
  "reactant": "C=C[C@@H](S)[C@@](C)(Cl)CCC",
  "reactions_kcal_mol": [
    {
      "product": "C=CC(S)C(=C)CCC.Cl",
      "barrier": 50.7,
      "reaction_energy": 20.1,
      "error": 0.7,
      "type": "loss of hydrogen chloride"
    },
    {
      "product": "CCC[C@](C)(Cl)[C@@H]1S[C@H]1C",
      "barrier": 52.1,
      "reaction_energy": -9.1,
      "error": 0.7
    },
    {
      "product": "CCCC(C)(Cl)/C=C/CS",
      "barrier": 57.9,
      "reaction_energy": -1.0,
      "error": 2.1,
      "type": "[1,3] shift of a group"
    },
    {
      "product": "C/C=C/S.CC/C=C(\\C)Cl",
      "barrier": 60.0,
      "reaction_energy": 21.7,
      "error": 0.7
    },
    {
      "product": "C=CC=S.CCCC(C)Cl",
      "barrier": 80.4,
      "reaction_energy": 17.8,
      "error": 0.7
    },
    {
      "product": "C[C@H]1[C@H](C)C[C@](C)(Cl)[C@@H]1S",
      "barrier": 88.2,
      "reaction_energy": -22.5,
      "error": 0.7
    }
  ]
}
{
  "reactant": "CN=C1CN=NC1",
  "reactions_kcal_mol": [
    {
      "product": "C=C1CN1C.N#N",
      "barrier": 44.0,
      "reaction_energy": -11.3,
      "error": 2.1,
      "type": "loss of nitrogen"
    },
    {
      "product": "C/N=C1\\[CH-][NH+]=NC1",
      "barrier": 63.1,
      "reaction_energy": 11.5,
      "error": 0.5,
      "type": "[1,2] hydrogen shift"
    },
    {
      "product": "CN1[C@@H]2CN=N[C@@H]21",
      "barrier": 68.1,
      "reaction_energy": 16.4,
      "error": 2.1
    },
    {
      "product": "CNC1=CN=NC1",
      "barrier": 69.9,
      "reaction_energy": -4.7,
      "error": 0.5,
      "type": "[1,3] hydrogen shift"
    }
  ]
}
{
  "reactant": "O[C@@H]1NSC[C@]12CO2",
  "reactions_kcal_mol": [
    {
      "product": "NSCC1(C=O)CO1",
      "barrier": 40.9,
      "reaction_energy": 5.7,
      "error": 0.6
    },
    {
      "product": "C1=NSCC12CO2.O",
      "barrier": 59.5,
      "reaction_energy": 6.6,
      "error": 0.6,
      "type": "loss of water"
    },
    {
      "product": "O=C[C@@H]1CSN[C@H]1O",
      "barrier": 64.4,
      "reaction_energy": -20.1,
      "error": 2.1
    }
  ]
}